Isomers by computed energy, kcal/mol (electronic energies, gas phase; best shapes found; ±0.6 kcal/mol)

CSN(C=O)C(C)C < CSNC(C)CC=O < CSN1[C@H](C)C[C@H]1O
0, 15, 24